Calculated reaction energies (gas phase, electronic energies; products apart; closed-shell steps only; from a machine-learned potential, ±0.7 kcal/mol)

Start: C=CC(CN)C[Si](C)(C)C

| product | reaction energy (kcal/mol) |
|---|---|
| C/C=C\C[Si](C)(C)C.C=N | +18.7 |
| C[C@@H]1NC[C@H]1C[Si](C)(C)C | +4.4 |
| C[C@@H]1NC[C@@H]1C[Si](C)(C)C | +5.5 |
| C=CC(C)CN.C=[Si](C)C | +50.7 |
| C[Si](C)(C)CC1CCNC1 | -10.3 |


Start: CC(C)C(C)CN

| product | reaction energy (kcal/mol) |
|---|---|
| C=C(C)C(C)C.N | +11.4 |
| C=N.CCC(C)C | +20.9 |